Lowest calculated barriers found (gas phase, no zero-point energy; relative to separate molecules; products apart, ions in contact; closed-shell steps only)

product, reaction energy, barrier (kJ/mol)

C[SiH2]/N=C(/N)C1NO1
C[SiH2]NC(=N)C1NO1	-13 ± 2	195 ± 2

C=CO[C@@]1(C)C[C@@H]1C
C/C=C(\C)CCC=O	-95 ± 1	229 ± 2
C=C(C)C(C)CC=O	-94 ± 1	231 ± 1
C=C1CC1C.CC=O	78 ± 1	236 ± 2
CC1=C(C)C1.CC=O	113 ± 1	241 ± 1
CC1=CC1C.CC=O	125 ± 1	243 ± 2
C[C@H]1C[C@]1(C)CC=O	-67 ± 1	333 ± 8
C#C.C[C@H]1C[C@]1(C)O	140 ± 1	349 ± 1

C=CC(=N)C#N.OB1C=CCO1
C=C[C@@](N)(C#N)[C@@H]1C=COB1O	-57 ± 4	130 ± 4
N#CC(=N)CCC1C=COB1O	-76 ± 4	135 ± 4
C=CC1=C=N[C@@H]2COB(O)[C@@H]2N1	97 ± 4	195 ± 4
C=CC(N)(C#N)OB1C=CCO1	-22 ± 4	196 ± 4
C=C.N#CC(=N)OB1C=CCO1	50 ± 4	403 ± 4

C=C(C)CPC.CN(C)/C=N/N
C=C(C)CP(C)N(N)CN(C)C	-66 ± 4	288 ± 4

C[C@@H]1P[C@@]1(C)F.FC1C=NOC1
C[C@@H]1P([C@@H]2NOC[C@@H]2F)[C@@]1(C)F	-51 ± 4	198 ± 9

CS/C(O)=C(/C)OC=O
CC(=C=O)OC=O.CS	101 ± 3	198 ± 3
CS/C(O)=C(/C)O.[C-]#[O+]	20 ± 3	219 ± 3
CSC(=O)C(C)OC=O	-85 ± 3	220 ± 3
C=C1O[C@@H](O)[C@]1(O)SC	77 ± 3	309 ± 3

NC(O)C/C(S)=C/O
N.O=CC/C(S)=C/O	40 ± 2	176 ± 2
C=C(S)CO.N=CO	72 ± 2	228 ± 2
N=CC/C(S)=C/O.O	55 ± 2	238 ± 2
N/C=C/C(S)=C/O.O	44 ± 2	241 ± 2
NC(O)CC(=S)C=O.[H][H]	114 ± 2	268 ± 2

NC1=C(Br)CN1.O=C(F)CF
NC1=NC[C@@]1(Br)[C@](O)(F)CF	-102 ± 3	44 ± 3
F.NC1=C(Br)CN1C(=O)CF	-45 ± 3	66 ± 3
NC1=[NH+]CC1Br.[O-]/C(F)=C\F	49 ± 3	97 ± 3
NC1=C(Br)CN1C(O)(F)CF	-49 ± 3	118 ± 3
OC(F)(CF)NC1=C(Br)CN1	-32 ± 3	153 ± 3